Calculated reactions, lowest barriers found (electronic energies, gas phase; products apart; closed-shell steps only; machine-learned potential)

reaction, barrier, reaction energy (kJ/mol)
C=C[C@@](C)(F)[C@@H](N)O>>C=CC(C)(F)C=O.N,164 ± 2,59 ± 2
C=C[C@@](C)(F)[C@@H](N)O>>C/C=C(/C)F.NC=O,191 ± 2,0 ± 2
C=C[C@@](C)(F)[C@@H](N)O>>C/C=C(/C)F.N=CO,204 ± 2,45 ± 2
C=C[C@@](C)(F)[C@@H](N)O>>C=CC(C)(N)C=O.F,223 ± 2,50 ± 2
C=C[C@@](C)(F)[C@@H](N)O>>C=CC(C)(F)C=N.O,252 ± 2,68 ± 2
CC1N=CCC(C)(C)C1(C)C>>C=CC(C)(C)C(C)(C)CC=N,288 ± 3,89 ± 3
CC1N=CCC(C)(C)C1(C)C>>[C-]#[N+]C(C)C(C)(C)C(C)(C)C,372 ± 3,87 ± 3
CC1N=CCC(C)(C)C1(C)C>>C[C@@H]1N[C@H]2CC(C)(C)[C@]1(C)C2,417 ± 3,-15 ± 3
CC1N=CCC(C)(C)C1(C)C>>C/C=N/C=C\C(C)(C)C(C)C,493 ± 3,74 ± 3
F[C@@H]1O[C@]12CC[C@H](Cl)C2>>O=C[C@@]1(F)CC[C@H](Cl)C1,204 ± 3,-66 ± 3
F[C@@H]1O[C@]12CC[C@H](Cl)C2>>O[C@@H](F)C1=CC[C@H](Cl)C1,220 ± 3,-56 ± 3
F[C@@H]1O[C@]12CC[C@H](Cl)C2>>O[C@@H](F)C1=C[C@@H](Cl)CC1,227 ± 3,-58 ± 3
F[C@@H]1O[C@]12CC[C@H](Cl)C2>>Cl.F[C@@H]1O[C@@]12C=CCC2,229 ± 3,71 ± 3
F[C@@H]1O[C@]12CC[C@H](Cl)C2>>Cl.FC1OC12CC=CC2,236 ± 3,75 ± 3
F[C@@H]1O[C@]12CC[C@H](Cl)C2>>O=C(F)[C@@H]1CC[C@H](Cl)C1,243 ± 9,-140 ± 3
F[C@@H]1O[C@]12CC[C@H](Cl)C2>>O=C1CC[C@H](Cl)C[C@@H]1F,278 ± 9,-88 ± 3
C[SiH2]C1=CCOC(C)C1>>C=CC(CC(C)=O)[SiH2]C,300 ± 3,1 ± 3
C[SiH2]C1=CCOC(C)C1>>C=CC/C(=C\CO)[SiH2]C,302 ± 3,80 ± 3
C[SiH2]C1=CCOC(C)C1>>C/C=C/C(=C\CO)[SiH2]C,309 ± 3,62 ± 3
C[SiH2]C1=CCOC(C)C1>>CCC/C(=C\C=O)[SiH2]C,395 ± 9,17 ± 3
C[C@@]1(O)[C@H](O)[C@@]1(C)S>>CC(=S)C(C)(O)CO,221 ± 2,-71 ± 2
C[C@@]1(O)[C@H](O)[C@@]1(C)S>>CC(=S)[C@@H](O)[C@@H](C)O,223 ± 2,-70 ± 2
O=C=C1C/C1=C\F>>O=C1C2=C(C2)C1F,266 ± 3,195 ± 2
O=C=C1C/C1=C\F>>OC#CCC#CF,306 ± 2,147 ± 2
O=C=C1C/C1=C\F>>O=C=CCC#CF,338 ± 9,19 ± 2
CC[C@@H](C)[C@H](F)C=N>>CC/C(C)=C\C=N.F,256 ± 2,31 ± 2
CC[C@@H](C)[C@H](F)C=N>>CCC(C)C=C=N.F,331 ± 2,73 ± 2
CC[C@@H](C)[C@H](F)C=N>>C[C@@H]1CC[C@@H](N)[C@H]1F,366 ± 2,-56 ± 2
CC[C@@H](C)[C@H](F)C=N>>CCC(C)CC(=N)F,370 ± 2,-54 ± 2
CC[C@@H](C)[C@H](F)C=N>>CCC(C)/C(F)=C\N,385 ± 2,12 ± 2
CC[C@@H](C)[C@H](F)C=N>>C#N.C=C(C)CC.F,398 ± 2,81 ± 2
SNC1=CCC1>>C=CC(=C)NS,150 ± 2,-32 ± 2
SNC1=CCC1>>SN=C1CCC1,310 ± 2,-37 ± 2
CCOC1=NC(C)C1=O>>C=C.CC1NC(=O)C1=O,199 ± 3,30 ± 3
CCOC1=NC(C)C1=O>>C=C.CC1N=C(O)C1=O,276 ± 3,82 ± 3
CCOC1=NC(C)C1=O>>CCOC1=NC(C)=C1O,417 ± 3,169 ± 3
CCOC1=NC(C)C1=O>>CCOC1=NCCC1=O,441 ± 9,-88 ± 3
CC1([C@@H](F)[C@H](O)Br)CC1>>Br.CC1(C(F)C=O)CC1,141 ± 3,61 ± 3
CC1([C@@H](F)[C@H](O)Br)CC1>>Br.CC1(/C(F)=C/O)CC1,191 ± 3,83 ± 3
CC1([C@@H](F)[C@H](O)Br)CC1>>CC1(/C=C(/O)Br)CC1.F,286 ± 3,65 ± 3
CC1([C@@H](F)[C@H](O)Br)CC1>>CC1(/C(F)=C\Br)CC1.O,354 ± 3,76 ± 3
CSC1=[NH+][SiH-]OC=N1>>CSC1=NCO[Si-]=[NH+]1,28 ± 2,-93 ± 2
CSC1=[NH+][SiH-]OC=N1>>CSC1N=CO[Si-]=[NH+]1,59 ± 2,-71 ± 2
CSC1=[NH+][SiH-]OC=N1>>C/[S+]=c1\nco[si-]n1.[H][H],192 ± 2,48 ± 2
CC/C(=C\C(S)NO)OC>>CC/C(=C\C([S-])[NH2+]O)OC,162 ± 3,65 ± 3
CC/C(=C\C(S)NO)OC>>CC/C(=C\C(=N)S)OC.O,255 ± 3,-129 ± 3